Calculated relative energies of isomers, eV (gas phase, electronic energies; best shapes found; ±0.03 eV)

NC1CCC(=O)O1 < NC(=O)CCC=O < N=CCCC(=O)O < N/C=C/CC(=O)O < NC1CC=C(O)O1
0.00, 0.19, 0.35, 0.48, 1.07

C=C(N)C1=CCN=C1OC < COC1=NC[C@H]2CC(=N)[C@@H]12 < COC1=NC[C@H]2C[C@@]12C=N < COC1=NCC2CC(N)=C12 < COC1=C2[C@H](N)C[C@H]2C=N1 < COC1=C=C(N)CC2CN12 < COC1=C2[C@]3(CN1)C[C@]23N
0.00, 0.31, 0.47, 1.12, 1.57, 2.42, 4.00

CCN(C=O)C(C)F < CCN1COC(F)C1 < CCN1COCC1F < C=NC(F)COCC < C=[N+](CC)C(F)C[O-] < CC[NH+]1CO[CH-]C1F
0.00, 0.74, 0.85, 1.38, 3.27, 4.08

NC(=S)C1(O)CCOC1=O < Nc1sc(=O)oc1CCO < N=C(S)C1CCOC(=O)O1 < N/C(S)=C1\CCOC(=O)O1 < C=C/C(OC(=O)O)=C(\N)S < NC(=S)[C@]12CCO[C@@]1(O)O2 < [NH3+]/C([S-])=C1\CCOC(=O)O1
0.00, 0.64, 0.66, 0.89, 0.96, 1.23, 2.07